Calculated relative energies of isomers, kcal/mol (gas phase, electronic energies; best shapes found; machine-learned potential)

isomer,energy
NC(/C=C1\CN1)=S=S,0.0
N=C(C#CCN)SS,1.0 ± 0.6
N=C(/C=C1\CN1)SS,3.8 ± 0.6
CNC#CC(=N)SS,6.4 ± 0.6
NC(=C=C1CN1)SS,28.0 ± 0.6
N/C(SS)=C1\C2CN12,31.8 ± 0.6

---

isomer,energy
[SiH3]C/N=C1/CC=NO1,0.0
[O-]N/C=C\C#[N+]C[SiH3],36.9 ± 0.6
O=N[C@@H]1C[C@H]1N1C[SiH2]1,45.6 ± 0.6
O=NC1C/C1=N\C[SiH3],53.7 ± 0.6
O/N=C1/C/C1=N\C[SiH3],54.0 ± 0.6

---

isomer,energy
CC(=O)CC=N,0.0
CC1C=CNO1,43.0 ± 0.4
C/C=C/C=[NH+]\[O-],44.2 ± 0.4
C/C=C\C=[NH+]/[O-],45.3 ± 0.4

---

isomer,energy
C[C@@H]1C(=S)N(C)[C@@H](C)[C@H]1N,0.0
C=C[C@@H](N)[C@H](C)C(=S)NC,18.1 ± 0.7
CCN(C)C(=S)C(C)C=N,20.6 ± 0.7
CC1=C(S)N(C)[C@@H](C)[C@H]1N,21.5 ± 0.7
CC1=C([S-])[NH+](C)C(C)C1N,28.8 ± 0.7

---

isomer,energy
CCCN/C(=N\C=O)OC,0.0
CCC/N=C(\N=C/O)OC,15.5 ± 0.7
C=N/C(=N\C(O)CC)OC,28.0 ± 0.7

---

isomer,energy
C/C=C(NC)\C(N)=C(/C)P,0.0
CCC(=[NH+]/C)/C([NH-])=C(\C)P,35.1 ± 0.7
C/C=C(/[N-]C)C(=[NH2+])C(C)P,42.0 ± 2.1